Calculated relative energies of isomers, kJ/mol (gas phase, electronic energies; best shapes found; machine-learned potential)

CC1C=C(F)C=N1 < C=C1CC(F)C=N1 < CC1=CC(F)C=N1 < CC1N=C/C1=C\F < CC1=C/C(=C\F)N1 < CC1=NC1/C=C/F < CC1=N[C@H]2[C@H](F)[C@@H]12 < C[C@]12N=C[C@H]1[C@@H]2F < CC1=C[C@@H]2[C@@H](F)N12 < CC1=N[C]C(F)C1
0, 5 ± 2, 17 ± 2, 121 ± 2, 143 ± 2, 147 ± 2, 179 ± 2, 188 ± 2, 197 ± 2, 257 ± 9

---

CCCC(C)NCNC=O < CCCC(CC=O)NCN < CCCC(/C=C\O)NCN
0, 65 ± 3, 83 ± 3